Calculated start, saddle point and product (gas phase, no zero-point energy; ±0.5 kcal/mol)

CCC(O)(O)NO → CCC(=O)NO.O (loss of water)

Reactant (Å):
C 0.42 1.25 1.47
C -0.62 0.49 0.67
C -0.02 -0.58 -0.22
O -1.01 -1.30 -0.93
O 0.73 -1.45 0.58
N 0.88 -0.01 -1.20
O 0.13 0.72 -2.17
H -0.06 1.98 2.12
H 1.00 0.57 2.09
H 1.10 1.77 0.81
H -1.18 1.17 0.03
H -1.33 -0.01 1.34
H -1.78 -1.41 -0.36
H 0.84 -2.27 0.07
H 1.33 -0.77 -1.70
H -0.60 0.14 -2.42

Transition state (Å), 35.8 kcal/mol above it:
C 0.41 1.40 1.53
C -0.51 0.52 0.69
C 0.32 -0.44 -0.10
O -0.94 -1.68 -0.98
O 0.82 -1.51 0.47
N 0.94 -0.01 -1.21
O 0.11 0.66 -2.11
H -0.18 2.06 2.16
H 1.05 0.80 2.16
H 1.04 2.02 0.89
H -1.11 1.13 0.01
H -1.17 -0.07 1.33
H -1.84 -1.77 -0.65
H 0.03 -2.08 -0.10
H 1.47 -0.74 -1.67
H -0.61 0.02 -2.23

Product (Å), at -6.4 kcal/mol:
C 0.61 1.58 1.69
C -0.29 0.68 0.84
C 0.55 -0.33 0.12
O -1.29 -1.92 -1.37
O 1.02 -1.32 0.67
N 0.88 -0.07 -1.19
O -0.06 0.59 -2.00
H 0.00 2.29 2.26
H 1.19 0.99 2.39
H 1.29 2.15 1.06
H -0.86 1.28 0.13
H -0.98 0.13 1.48
H -2.02 -2.53 -1.48
H -0.75 -2.30 -0.67
H 1.31 -0.85 -1.67
H -0.78 -0.06 -2.08

Bond lengths, start to saddle to product (Å; atoms in order): C3–O4 1.42, 1.97, 2.85; O5–H14 0.96, 1.13, 2.41; O4–H14 2.31, 1.37, 0.96